Calculated reactions, lowest barriers found (gas phase, electronic energies; reactants and products apart; closed-shell steps only)

FC1=NCCC(F)=C1F

| product | reaction energy (kcal/mol) | barrier (kcal/mol) | kind |
|---|---|---|---|
| C=N/C(F)=C(/F)C(=C)F | 25.2 ± 0.6 | 47.3 ± 0.7 | ring opening |
| FC1=C(F)C(F)CC=N1 | 2.5 ± 0.6 | 51.2 ± 0.6 | [1,5] hydrogen shift |
| FC1=CCNC(F)=C1F | 11.5 ± 0.6 | 55.3 ± 0.6 | [1,5] hydrogen shift |
| F[C@H]1[C@]2(F)CC=N[C@]12F | 26.2 ± 0.6 | 74.2 ± 0.7 |  |
| FC1=C(F)[C-](F)[NH+]=CC1 | 40.0 ± 0.6 | 74.8 ± 0.6 | [1,2] hydrogen shift |

CCCS[C@@H]1C[C@@H]1C

| product | reaction energy (kcal/mol) | barrier (kcal/mol) | kind |
|---|---|---|---|
| C=C(C)CSCCC | -8.7 ± 0.6 | 67.7 ± 2.1 |  |
| C/C=C(/C)SCCC | -10.1 ± 0.6 | 73.7 ± 2.1 |  |
| C=CC.C[C@H]1C[C@H]1S | 23.3 ± 0.6 | 78.5 ± 0.6 | loss of propene |
| C=C.CS[C@@H]1C[C@@H]1C | 26.7 ± 0.6 | 88.2 ± 2.1 | loss of ethylene |

CC(=S)C1N=N1.NC1=NOSS1

| product | reaction energy (kcal/mol) | barrier (kcal/mol) | kind |
|---|---|---|---|
| CC(SN1OSSC1=N)C1N=N1 | 2.3 ± 0.8 | 36.3 ± 1.0 | addition |

CC1=C2PN2N=C1F.C[Si](C)(C)C#N

| product | reaction energy (kcal/mol) | barrier (kcal/mol) | kind |
|---|---|---|---|
| CC1=C(F)N=N/C1=P/C(=N)[Si](C)(C)C | -9.3 ± 1.0 | 27.4 ± 1.0 |  |